Calculated reactions, lowest barriers found (gas phase, no zero-point energy; products apart; closed-shell steps only; from a machine-learned potential)

**CBOC(F)(F)F**
1. CBF.O=C(F)F; activation energy 28 ± 1 kcal/mol, ΔE = 6 ± 1 kcal/mol

**O=C(O)CBS**
1. C=C(O)OBS; activation energy 25 ± 1 kcal/mol, ΔE = 4 ± 1 kcal/mol  ([1,3] shift of a group)
2. OC1(O)CBS1; activation energy 40 ± 1 kcal/mol, ΔE = 26 ± 1 kcal/mol
3. OC1(S)CBO1; activation energy 48 ± 1 kcal/mol, ΔE = 22 ± 1 kcal/mol
4. OC(O)=CBS; activation energy 61 ± 1 kcal/mol, ΔE = 16 ± 1 kcal/mol  ([1,3] hydrogen shift)
5. O.O=C=CBS; activation energy 70 ± 1 kcal/mol, ΔE = 24 ± 1 kcal/mol  (loss of water)

**O=CCBC1CO1**
1. C1CB(C2CO2)O1; activation energy 37 ± 1 kcal/mol, ΔE = -28 ± 1 kcal/mol
2. O/C=C\BC1CO1; activation energy 47 ± 1 kcal/mol, ΔE = -1 ± 1 kcal/mol  ([1,3] hydrogen shift)
3. O=CCBCC=O; activation energy 54 ± 2 kcal/mol, ΔE = -25 ± 1 kcal/mol

**C=C(N)OC1(C)[BH2-][NH2+]1**
1. CC(N)=O.CC1=[NH+][BH2-]1; activation energy 25 ± 1 kcal/mol, ΔE = 1 ± 1 kcal/mol
2. C=C(N)O.CC1=[NH+][BH2-]1; activation energy 51 ± 1 kcal/mol, ΔE = 25 ± 1 kcal/mol
3. C=C=N.CC1(O)[BH2-][NH2+]1; activation energy 62 ± 1 kcal/mol, ΔE = 23 ± 1 kcal/mol

**CCC(C)C(C)C**
1. C=CC(C)C.CC; activation energy 114 ± 1 kcal/mol, ΔE = 22 ± 1 kcal/mol  (loss of ethane)

**BCC#N**
1. BN=C=C; activation energy 22 ± 1 kcal/mol, ΔE = -2 ± 1 kcal/mol  ([1,3] shift of a group)
2. CBC#N; activation energy 48 ± 1 kcal/mol, ΔE = -17 ± 1 kcal/mol
3. BC=C=N; activation energy 74 ± 1 kcal/mol, ΔE = 12 ± 1 kcal/mol
4. C1[BH-]2[NH+]=C12; activation energy 76 ± 1 kcal/mol, ΔE = 30 ± 1 kcal/mol

**O=NC([SiH3])C[SiH3]**
1. [SiH3]C/C=N\O[SiH3]; activation energy 28 ± 1 kcal/mol, ΔE = -38 ± 1 kcal/mol  ([1,3] shift of a group)
2. [O-][NH+]1[SiH2]C1C[SiH3]; activation energy 43 ± 1 kcal/mol, ΔE = 22 ± 1 kcal/mol
3. O/N=C(\[SiH3])C[SiH3]; activation energy 52 ± 1 kcal/mol, ΔE = -18 ± 1 kcal/mol  ([1,3] hydrogen shift)

**O=CC#CC(=O)Cl**
1. O=CC1=C(Cl)C1=O; activation energy 39 ± 1 kcal/mol, ΔE = 14 ± 1 kcal/mol
2. Cl.O=C=C=C=C=O; activation energy 54 ± 1 kcal/mol, ΔE = 37 ± 2 kcal/mol  (loss of hydrogen chloride)